Lowest calculated barriers found (gas phase, no zero-point energy; reactants and products apart; from a machine-learned potential, ±0.6 kcal/mol)

# C=C=C(SC)C(C)(C)C

| product | barrier (kcal/mol) | reaction energy (kcal/mol) |
|---|---|---|
| C=S.CC#CC(C)(C)C | 43.7 | 25.4 |
| C=C(C)C(=S)C(C)(C)C | 73.1 | -13.7 |
| C=C=CC(C)(C)C.C=S | 76.9 | 28.5 |

# Cc1coc(=N)o1.OC1=C[C@@H]2O[C@H]12

| product | barrier (kcal/mol) | reaction energy (kcal/mol) |
|---|---|---|
| C[C@@H]1OC(=N)O[C@H]1[C@H]1C(=O)[C@H]2O[C@@H]12 | 25.7 | -51.9 |